Computed reactions, easiest found (gas phase, electronic energies; reactants and products apart; closed-shell steps only)

Start: CC12O[S+]1[C-]2CF.O=CC1CCO1
1. C=C1OS[C@@]1(CF)[C@@H](O)[C@@H]1CCO1; barrier 26.8 ± 0.9 kcal/mol, reaction energy -13.3 ± 0.9 kcal/mol
2. C=C1OS[C@@]1(CF)OC[C@@H]1CCO1; barrier 43.9 ± 0.9 kcal/mol, reaction energy -2.4 ± 0.9 kcal/mol


Start: C=C1C[C@@](O)(Cl)[C@@H](C)O1
1. C=C1CC(=O)C(C)O1.Cl; barrier 37.1 ± 0.6 kcal/mol, reaction energy 8.6 ± 0.6 kcal/mol
2. C=C(C)OC(C)C(=O)Cl; barrier 48.2 ± 0.6 kcal/mol, reaction energy 1.3 ± 0.6 kcal/mol
3. C=CC(O)(Cl)CC(C)=O; barrier 56.3 ± 0.6 kcal/mol, reaction energy -0.9 ± 0.6 kcal/mol
4. C=CC(O)(Cl)CC(=C)O; barrier 69.2 ± 0.6 kcal/mol, reaction energy 10.1 ± 0.6 kcal/mol
5. C=C(CC(=O)Cl)OCC; barrier 88.4 ± 0.6 kcal/mol, reaction energy 2.4 ± 0.6 kcal/mol


Start: CC1=NC[SiH](N)/C1=C/N
1. CC1=C(C=N)[SiH](N)CN1; barrier 68.4 ± 0.7 kcal/mol, reaction energy -2.5 ± 0.6 kcal/mol


Start: CC/C(=C\SC)C(=O)NC
1. CC/C(=C(/O)NC)C1CS1; barrier 70.0 ± 0.7 kcal/mol, reaction energy 25.9 ± 0.7 kcal/mol
2. C.C/C=C(\C=S)C(=O)NC; barrier 71.3 ± 0.7 kcal/mol, reaction energy 16.5 ± 0.7 kcal/mol
3. CC/C=C\SC.CN=C=O; barrier 71.7 ± 0.7 kcal/mol, reaction energy 22.4 ± 0.7 kcal/mol
4. CCC(C)(C=S)C(=O)NC; barrier 82.5 ± 2.1 kcal/mol, reaction energy 1.3 ± 0.7 kcal/mol